Computed reactions, easiest found (electronic energies, gas phase; from a machine-learned potential, ±0.6 kcal/mol)

Reactant: CC1=NC(O)=NCC1
Product: CC1=NC(=O)NCC1
Barrier: 36 kcal/mol
Reaction energy: -9 kcal/mol

Reactant: CC1=NC(O)=NCC1
Product: CC(=N)CCN=C=O
Barrier: 40 kcal/mol
Reaction energy: 0 kcal/mol

Reactant: CC1=NC(O)=NCC1
Product: C=N/C(O)=N\C(=C)C
Barrier: 44 kcal/mol
Reaction energy: 27 kcal/mol

Reactant: CC1=NC(O)=NCC1
Product: CC1CC=NC(O)=N1
Barrier: 46 kcal/mol
Reaction energy: 4 kcal/mol

Reactant: CC1=NC(O)=NCC1
Product: CC1=CCNC(O)=N1
Barrier: 51 kcal/mol
Reaction energy: -1 kcal/mol

Reactant: CC1=NC(O)=NCC1
Product: C=C1CCN=C(O)N1
Barrier: 67 kcal/mol
Reaction energy: 0 kcal/mol